Calculated reactions, lowest barriers found (gas phase, electronic energies; relative to separate molecules; products apart, ions in contact; closed-shell steps only)

From COC1(S)C=C1
1. C=CC(=S)OC; ΔE -48.6 ± 0.4 kcal/mol; barrier 35.4 ± 0.4 kcal/mol
2. CO.S=C1C=C1; ΔE +7.6 ± 0.4 kcal/mol; barrier 35.9 ± 0.4 kcal/mol
3. COC1=CC1S; ΔE +0.2 ± 0.4 kcal/mol; barrier 38.9 ± 0.4 kcal/mol
4. C=O.SC1=CC1; ΔE +11.5 ± 0.4 kcal/mol; barrier 45.7 ± 0.4 kcal/mol


From C#CC(=N)SBr.C/N=c1/ncos1
1. C/[N+](C=C=C([NH-])SBr)=c1/ncos1; ΔE +19.1 ± 0.9 kcal/mol; barrier 21.0 ± 0.9 kcal/mol
2. C/N=c1\soc[n+]1C=C=C([NH-])SBr; ΔE +29.1 ± 0.9 kcal/mol; barrier 29.8 ± 0.9 kcal/mol
3. C#C[C@@](N)(SBr)[C@@]1(N=C)N=COS1; ΔE -6.4 ± 0.9 kcal/mol; barrier 34.5 ± 0.9 kcal/mol
4. C=NC1(C(=C)C(=N)SBr)N=COS1; ΔE -28.4 ± 0.9 kcal/mol; barrier 36.0 ± 0.9 kcal/mol
5. C=NC1(/C=C/C(=N)SBr)N=COS1; ΔE -27.9 ± 0.9 kcal/mol; barrier 39.4 ± 0.9 kcal/mol
6. CN1C(C(=N)SBr)=CC2N=C1SO2; ΔE +17.4 ± 0.9 kcal/mol; barrier 48.0 ± 0.9 kcal/mol


From C[C@@]1(ON)CC[C@@H]1ONN=O
1. C[C@@]1(ON)CC[C@@H]1[O-].N=[N+]=O; ΔE +30.9 ± 2.1 kcal/mol; barrier 36.2 ± 2.1 kcal/mol


From C[C@@H]1SC[C@@H]1C(O)O
1. C[C@@H]1SC[C@@H]1C=O.O; ΔE +11.5 ± 0.6 kcal/mol; barrier 48.0 ± 0.6 kcal/mol


From O=C1OC[SiH2]N1O
1. O=C1OCN1[SiH2]O; ΔE -60.9 ± 0.5 kcal/mol; barrier 58.1 ± 2.1 kcal/mol
2. C1O[SiH2]1.O=C=NO; ΔE +56.1 ± 0.5 kcal/mol; barrier 59.2 ± 0.5 kcal/mol
3. OC1=[N+](O)[SiH-]CO1; ΔE +40.2 ± 0.5 kcal/mol; barrier 69.7 ± 0.5 kcal/mol
4. O/N=C1/OC[SiH2]O1; ΔE +8.4 ± 0.5 kcal/mol; barrier 74.2 ± 0.5 kcal/mol
5. O=C[SiH2]N(O)C=O; ΔE +18.7 ± 0.5 kcal/mol; barrier 100.2 ± 0.5 kcal/mol


From CSC1=NN2CC2=C=C1
1. CSC1=CC#CCN=N1; ΔE -5.8 ± 0.6 kcal/mol; barrier 6.2 ± 0.6 kcal/mol